Computed reactions and their energies (electronic energies, gas phase; products apart; ±0.6 kcal/mol)

From C/N=C(/C)C(C)(F)CO
- C=O.CN/C(C)=C(/C)F: reaction energy 22.7 kcal/mol  (loss of formaldehyde)
- C=C(NC)C(C)(F)CO: reaction energy -2.0 kcal/mol  ([1,3] hydrogen shift)
- C=N/C(C)=C(/C)CO.F: reaction energy 12.1 kcal/mol  (loss of hydrogen fluoride)
- C=N/C(C)=C(\C)CO.F: reaction energy 14.9 kcal/mol  (loss of hydrogen fluoride)
- CC1=NCC1(C)CO.F: reaction energy 12.6 kcal/mol  (loss of hydrogen fluoride)
- C.C=N/C(C)=C(\F)CO: reaction energy 23.8 kcal/mol  (loss of methane)

From CCC(=C=C=C=O)C=O
- CCc1c#cc(=O)oc1: reaction energy 14.3 kcal/mol  (ring closure (ring of 6))
- O=CC#CC1(C=O)CC1: reaction energy 7.4 kcal/mol